Reactions found by calculation (gas phase, electronic energies; reactants and products apart; closed-shell steps only)

C[SiH2][CH:3]([O:2]C(/C=C(/C)Cl)=[CH2:1])[CH3:4]>>C/C(Cl)=C/C([CH3:1])=[O:2].C[SiH2][CH:3]=[CH2:4]
broken O2–C3, C4–H5; formed C1–H5
barrier 174 ± 3 kJ/mol   reaction energy 7 ± 3 kJ/mol

C/C(Cl)=C/C(OC(C)[SiH2:2]C)=[CH2:1]>>C/C(Cl)=C/C(=[O+]\C(C)[SiH-:2]C)[CH3:1]
broken Si2–H3; formed C1–H3
barrier 211 ± 9 kJ/mol   reaction energy 191 ± 9 kJ/mol

CC(OC(/C=[C:2](/C)Cl)=[CH2:1])[SiH2:3]C>>C[C@H]1O/C(=C/[C@H:2](C)Cl)[CH2:1][Si@H:3]1C
broken Si3–H4; formed C1–Si3, C2–H4
barrier 232 ± 3 kJ/mol   reaction energy -101 ± 3 kJ/mol

CC(OC(/C=[C:2](/C)Cl)=[CH2:1])[SiH2:3]C>>C[C@H]1O/C(=C\[C@H:2](C)Cl)[CH2:1][Si@@H:3]1C
broken Si3–H4; formed C1–Si3, C2–H4
barrier 252 ± 3 kJ/mol   reaction energy -106 ± 3 kJ/mol

C1CN[CH:4]=[CH:3]C1.OC(F)C(=[O:1])[OH:2]>>O[C@H](F)C([O:1][C@@H:3]1CCCN[CH2:4]1)=[O:2]
broken O2–H5; formed O1–C3, H5–C4
barrier 155 ± 4 kJ/mol   reaction energy -56 ± 4 kJ/mol

C1=[CH:3]NCC[CH2:4]1.OC(F)[C:2](O)=[O:1]>>O[C@@H](F)[C:2](O)([OH:1])[C@@H:3]1C=[CH:4]CCN1
broken C4–H5; formed O1–H5, C2–C3
barrier 180 ± 4 kJ/mol   reaction energy -17 ± 4 kJ/mol

C1O/C(=N\N[CH3:2])C1=[CH2:1]>>C1OC([N-][NH+]=[CH2:2])=C1[CH3:1]
broken C2–H3; formed C1–H3
barrier 381 ± 2 kJ/mol   reaction energy 82 ± 2 kJ/mol

CC/C(=[CH:1]/C(C)CC)[NH:2]N>>CC/C([CH2:1]C(C)CC)=[N:2]\N
broken N2–H3; formed C1–H3
barrier 238 ± 3 kJ/mol   reaction energy -45 ± 3 kJ/mol

CC/C(=C/[CH:1](C)[CH2:2]C)[NH:3]N>>CCC(/C=[CH:1]\C)=[N:3]\N.C[CH3:2]
broken C1–C2, N3–H4; formed C2–H4
barrier 276 ± 3 kJ/mol   reaction energy 47 ± 3 kJ/mol

CC/C(=C/[CH:1](CC)[CH3:2])[NH:3]N>>CCC(/C=[CH:1]\CC)=[N:3]\N.[CH4:2]
broken C1–C2, N3–H4; formed C2–H4
barrier 279 ± 3 kJ/mol   reaction energy 37 ± 3 kJ/mol

CC/[C:1](=C/[CH:2](C)[CH2:3][CH3:4])NN>>CC[CH:1](/C=[CH:2]\C)NN.[CH2:3]=[CH2:4]
broken C2–C3, C4–H5; formed C1–H5
barrier 290 ± 3 kJ/mol   reaction energy 122 ± 3 kJ/mol

CCC(C)/C=[C:2](/[CH2:1]C)[NH:3]N>>CCC(C)C=[C:2]=[N:3]N.C[CH3:1]
broken C1–C2, N3–H4; formed C1–H4
barrier 439 ± 3 kJ/mol   reaction energy 106 ± 3 kJ/mol

CC(C(CF)=[CH2:2])=[CH2:1]>>CC1=C(CF)[CH2:2][CH2:1]1
formed C1–C2
barrier 185 ± 2 kJ/mol   reaction energy 30 ± 2 kJ/mol

C=C(C)C(=[CH2:1])[CH2:2]F>>C=C(C)/C([CH3:1])=[CH:2]\F
broken C2–H3; formed C1–H3
barrier 311 ± 2 kJ/mol   reaction energy -5 ± 2 kJ/mol

C[C:2](C(=[CH2:3])[CH2:4][F:5])=[CH2:1]>>C[C:2]1([F:5])C(=[CH2:4])[CH2:3][CH2:1]1
broken C4–F5; formed C1–C3, C2–F5
barrier 371 ± 9 kJ/mol   reaction energy 10 ± 2 kJ/mol

Br[O:3][O:4][C:5]1=C[CH2:6]1.ClCO[CH:2]=[S:1]>>ClCO[CH:2]([S:1][C:5](C=[CH2:6])=[O:4])[O:3]Br
broken O3–O4, C5–C6; formed S1–C5, C2–O3
barrier 14 ± 3 kJ/mol   reaction energy -528 ± 3 kJ/mol